Calculated reaction path (gas phase, no zero-point energy; machine-learned potential, ±0.7 kcal/mol)

C=CC(O)(CC)CS[SiH2]C → C=C[C@@]1(CC)CS[Si@H](C)O1.[H][H] (loss of hydrogen)

Reactant (Å):
C -1.54 -2.22 -1.92
C -0.44 -1.54 -1.59
C -0.33 -0.43 -0.58
O 0.77 -0.73 0.29
C 0.04 0.89 -1.26
C 1.29 0.84 -2.12
C -1.61 -0.30 0.25
S -1.65 1.03 1.49
Si -0.13 0.50 2.90
C 1.53 1.29 2.62
H -2.51 -2.01 -1.48
H -1.50 -3.01 -2.65
H 0.50 -1.80 -2.06
H 0.64 -1.62 0.64
H -0.82 1.21 -1.85
H 0.17 1.63 -0.47
H 1.15 0.21 -3.00
H 2.13 0.45 -1.55
H 1.55 1.83 -2.47
H -2.45 -0.07 -0.41
H -1.82 -1.25 0.74
H -0.67 1.01 4.18
H -0.04 -0.98 2.99
H 2.18 1.09 3.47
H 1.40 2.38 2.55
H 2.00 0.93 1.72

Transition state (Å), 38.5 kcal/mol above it:
C -1.44 -2.29 -1.82
C -0.41 -1.65 -1.26
C -0.50 -0.39 -0.44
O 0.39 -0.55 0.68
C -0.03 0.82 -1.24
C 1.39 0.71 -1.77
C -1.91 -0.15 0.11
S -1.87 0.90 1.60
Si 0.10 0.38 2.29
C 1.55 1.54 2.10
H -2.46 -1.96 -1.70
H -1.27 -3.17 -2.42
H 0.60 -2.01 -1.41
H 0.37 -1.32 1.65
H -0.73 0.96 -2.06
H -0.12 1.70 -0.59
H 1.48 -0.07 -2.52
H 2.09 0.48 -0.97
H 1.70 1.65 -2.23
H -2.53 0.35 -0.64
H -2.38 -1.09 0.39
H -0.18 0.48 3.75
H 0.45 -1.26 2.65
H 2.42 1.09 2.59
H 1.33 2.47 2.63
H 1.80 1.75 1.07

Product (Å), at -16.7 kcal/mol:
C -1.54 -2.11 -1.74
C -0.51 -1.55 -1.12
C -0.54 -0.22 -0.40
O 0.35 -0.35 0.72
C -0.03 0.90 -1.32
C 1.41 0.70 -1.78
C -1.94 0.10 0.13
S -1.85 1.37 1.45
Si 0.05 0.59 2.04
C 1.30 1.92 2.29
H -2.52 -1.66 -1.76
H -1.43 -3.05 -2.26
H 0.46 -2.04 -1.13
H 1.12 -2.74 1.67
H -0.70 0.96 -2.18
H -0.12 1.84 -0.77
H 1.51 -0.18 -2.41
H 2.08 0.60 -0.93
H 1.74 1.56 -2.37
H -2.58 0.49 -0.65
H -2.39 -0.80 0.54
H -0.00 -0.28 3.23
H 1.31 -3.29 2.14
H 2.28 1.49 2.51
H 1.02 2.56 3.13
H 1.39 2.55 1.40

Bond lengths, start to saddle to product (Å; atoms in order): O4-H14 0.96, 1.24, 2.69; Si9-H23 1.48, 1.72, 4.08; O4-Si9 3.02, 1.88, 1.65; H14-H23 2.53, 1.00, 0.74


C[C@@]1(C=O)CC[C@H](N)C1 → C[C@@]12CC[C@@H](C1)N[C@H]2O

Reactant (Å):
C 1.42 -1.40 1.11
C 0.53 -0.30 0.53
C 0.51 0.83 1.54
O -0.08 0.77 2.59
C 1.02 0.20 -0.85
C -0.21 0.18 -1.78
C -1.40 0.16 -0.82
N -1.54 1.49 -0.24
C -0.90 -0.78 0.28
H 2.43 -1.03 1.29
H 1.02 -1.75 2.06
H 1.48 -2.24 0.42
H 1.12 1.71 1.29
H 1.81 -0.44 -1.24
H 1.43 1.21 -0.77
H -0.22 -0.72 -2.39
H -0.25 1.04 -2.45
H -2.31 -0.21 -1.30
H -2.23 1.50 0.50
H -1.84 2.16 -0.95
H -0.89 -1.81 -0.10
H -1.50 -0.75 1.19

Transition state (Å), 32.0 kcal/mol above it:
C -0.77 1.79 -1.16
C -0.31 0.59 -0.38
C 0.30 0.97 0.98
O 1.37 1.80 0.99
C -1.37 -0.49 -0.11
C -0.54 -1.76 0.23
C 0.90 -1.24 0.17
N 1.09 -0.34 1.33
C 0.84 -0.24 -0.98
H 0.04 2.52 -1.24
H -1.61 2.28 -0.65
H -1.10 1.50 -2.16
H -0.47 1.17 1.74
H -2.04 -0.20 0.70
H -1.97 -0.65 -1.00
H -0.68 -2.54 -0.51
H -0.78 -2.18 1.21
H 1.68 -2.00 0.14
H 1.90 0.55 1.27
H 0.89 -0.76 2.23
H 0.56 -0.72 -1.92
H 1.75 0.34 -1.10

Product (Å), at -4.0 kcal/mol:
C -0.70 1.77 -1.13
C -0.26 0.54 -0.37
C 0.36 0.83 1.01
O 1.28 1.91 0.96
C -1.38 -0.49 -0.11
C -0.62 -1.80 0.21
C 0.84 -1.33 0.20
N 1.07 -0.41 1.33
C 0.84 -0.34 -0.97
H 0.13 2.47 -1.23
H -1.52 2.27 -0.62
H -1.04 1.49 -2.13
H -0.40 1.07 1.75
H -2.03 -0.17 0.71
H -2.00 -0.60 -1.00
H -0.79 -2.56 -0.56
H -0.89 -2.24 1.17
H 1.59 -2.12 0.18
H 2.12 1.52 1.19
H 0.77 -0.81 2.21
H 0.53 -0.81 -1.91
H 1.78 0.18 -1.10

Bond lengths, start to saddle to product (Å; atoms in order): N8-H19 1.01, 1.20, 2.20; C3-N8 2.80, 1.56, 1.46; O4-H19 3.09, 1.38, 0.96


COCCC(=O)OC(=O)CCC#N → COCCC1(O)N=C=CCC(=O)O1

Reactant (Å):
C -0.72 -0.99 -0.50
C 0.39 -0.45 0.35
O 0.30 -0.03 1.47
O 1.59 -0.46 -0.31
C 2.70 -0.06 0.45
O 3.25 -0.83 1.16
C 3.11 1.36 0.18
C -2.07 -0.45 -0.05
O -3.12 -0.99 -0.82
C -3.49 -2.28 -0.40
C 2.04 2.40 0.54
C 0.91 2.41 -0.38
N 0.01 2.40 -1.11
H -0.53 -0.73 -1.54
H -0.68 -2.07 -0.42
H 4.01 1.54 0.76
H 3.36 1.44 -0.88
H -2.22 -0.65 1.01
H -2.09 0.63 -0.20
H -4.34 -2.58 -1.01
H -2.69 -3.01 -0.54
H -3.79 -2.28 0.65
H 1.67 2.23 1.55
H 2.50 3.39 0.52

Transition state (Å), 62.5 kcal/mol above it:
C -0.78 -0.81 -0.49
C 0.39 -0.07 0.05
O 0.37 0.34 1.28
O 1.58 -0.55 -0.42
C 2.83 -0.18 0.10
O 3.65 -1.04 0.18
C 3.17 1.29 0.35
C -2.10 -0.16 -0.09
O -3.19 -0.74 -0.77
C -3.50 -2.04 -0.32
C 2.02 2.25 0.56
C 1.07 2.15 -0.41
N 0.30 1.53 -1.08
H -0.69 -0.86 -1.57
H -0.70 -1.83 -0.09
H 3.82 1.28 1.23
H 3.80 1.56 -0.50
H -2.25 -0.23 0.99
H -2.08 0.88 -0.38
H -4.43 -2.33 -0.79
H -2.73 -2.77 -0.60
H -3.62 -2.07 0.77
H 1.02 1.19 1.33
H 2.15 3.14 1.15

Product (Å), at 50.2 kcal/mol:
C -0.80 -0.75 -0.43
C 0.27 0.14 0.13
O 0.05 0.32 1.47
O 1.52 -0.53 -0.12
C 2.82 -0.12 -0.00
O 3.66 -0.97 -0.11
C 3.29 1.33 0.19
C -2.19 -0.16 -0.23
O -3.18 -0.85 -0.96
C -3.46 -2.13 -0.44
C 2.27 2.38 0.54
C 1.13 2.16 -0.09
N 0.32 1.42 -0.65
H -0.61 -0.87 -1.50
H -0.70 -1.72 0.05
H 4.04 1.27 0.98
H 3.84 1.57 -0.73
H -2.45 -0.15 0.84
H -2.21 0.86 -0.60
H -4.33 -2.51 -0.98
H -2.63 -2.82 -0.58
H -3.70 -2.08 0.63
H 0.69 0.97 1.81
H 2.44 3.17 1.25

Bond lengths, start to saddle to product (Å; atoms in order): C11-H23 1.09, 1.65, 2.47; C2-N13 3.22, 1.96, 1.50; O3-H23 2.64, 1.07, 0.97